Lowest calculated barriers found (electronic energies, gas phase; products apart; closed-shell steps only)

Start: C#CCCOCC(=O)OC

| product | reaction energy (kJ/mol) | barrier (kJ/mol) |
|---|---|---|
| COC1(O)C=C=CCOC1 | 94 ± 2 | 263 ± 2 |
| C#CCC=O.C=C(O)OC | 114 ± 2 | 297 ± 2 |
| C=C=CCOCC(=O)OC | -4 ± 2 | 313 ± 2 |
| C#C[C@@H]1COC[C@@]1(O)OC | 31 ± 2 | 325 ± 2 |
| C#CCCOC=C=O.CO | 211 ± 2 | 333 ± 2 |


Start: C[Si](C)(C)COCCl

| product | reaction energy (kJ/mol) | barrier (kJ/mol) |
|---|---|---|
| C=[O+][CH2-].C[Si](C)(C)Cl | 167 ± 2 | 224 ± 2 |
| C=O.CC[Si](C)(C)Cl | -92 ± 2 | 236 ± 2 |
| C=O.C[Si](C)(C)CCl | 41 ± 2 | 296 ± 3 |
| CC[Si](C)(C)OCCl | -143 ± 2 | 297 ± 2 |
| C[Si](C)(C)C.O=CCl | -19 ± 2 | 350 ± 9 |
| C[SiH](C)C.[CH2-]/[O+]=C/Cl | 352 ± 2 | 353 ± 2 |
| C.C[Si]1(C)COC1Cl | 101 ± 2 | 379 ± 2 |
| C[Si](C)(C)CCOCl | 124 ± 2 | 383 ± 2 |


Start: OCOCc1ccc(Cl)cc1

| product | reaction energy (kJ/mol) | barrier (kJ/mol) |
|---|---|---|
| C=O.OCc1ccc(Cl)cc1 | 74 ± 3 | 204 ± 3 |
| C=C1C=CC(Cl)=CC1.O=CO | 82 ± 3 | 246 ± 3 |
| ClC1=CCC2(C=C1)COCO2 | 105 ± 3 | 309 ± 3 |
| ClC1=C[C@@H]2OCOC[C@H]2C=C1 | 101 ± 3 | 349 ± 3 |